Calculated barriers (gas phase, electronic energies; relative to separate molecules; closed-shell steps only; machine-learned potential)

From ClC1=NCCN=C1
- C=N/C=C(/Cl)N=C: Ea = 1.98 ± 0.02 eV
- ClC1=CN=CCN1: Ea = 2.18 ± 0.02 eV
- ClC1=CNCC=N1: Ea = 2.20 ± 0.02 eV
- Cl[C-]1C=NCC=[NH+]1: Ea = 2.85 ± 0.02 eV
- Cl[C@@H]1[C@H]2N=CCN12: Ea = 2.89 ± 0.02 eV
- ClC12CN1CC=N2: Ea = 3.01 ± 0.02 eV

---

From C=CCC=O.P
- CC(P)CC=O: Ea = 1.95 ± 0.02 eV
- O=CCCCP: Ea = 2.04 ± 0.02 eV
- C[C@@H]1C[C@@H]1OP: Ea = 2.21 ± 0.09 eV
- C=CCCOP: Ea = 2.62 ± 0.02 eV

---

From CC(=O)C(=O)CCN
- CC1(O)NCCC1=O: Ea = 1.48 ± 0.03 eV
- C=C(O)C(C)=O.C=N: Ea = 1.87 ± 0.02 eV
- CC(=O)/C(O)=C/CN: Ea = 2.05 ± 0.02 eV
- CC(=O)C1(O)CCN1: Ea = 2.20 ± 0.02 eV
- CC(=O)C(O)CC=N: Ea = 2.32 ± 0.02 eV
- CC1(O)[NH2+]CC=C1[O-]: Ea = 2.53 ± 0.02 eV
- C=C(O)C(=O)CCN: Ea = 3.08 ± 0.02 eV
- CC(=O)/C(O)=C\CN: Ea = 3.13 ± 0.02 eV
- C=N.CC(=O)C(C)=O: Ea = 4.35 ± 0.03 eV

---

From C=CCc1ccc(C)cc1
- C[C@]12C=C[C@@]3(C=C1)C[C@@H]3C2: Ea = 3.10 ± 0.02 eV
- C=CCC1C=C=CC=C1C: Ea = 4.42 ± 0.02 eV